[1,3] hydrogen shift, calculated barrier and reaction energy (electronic energies, gas phase; closed-shell steps only)

(barrier, reaction energy; kcal/mol)
- C/C(Cl)=C(/[O-])CC#N → CC(Cl)/C([O-])=C/C#N: 45.8 ± 0.6, -16.7 ± 0.6
- CSC(=O)CCC(N)=O → CSC(=O)CCC(=N)O: 46.5 ± 0.6, 12.4 ± 0.6
- NC(=O)CCC(=O)c1ccncc1 → N=C(O)CCC(=O)c1ccncc1: 46.8 ± 0.9, 13.1 ± 0.9
- CC(=O)CC(=O)CCC(=O)[SiH3] → CC(=O)/C=C(/O)CCC(=O)[SiH3]: 60.2 ± 0.8, 7.2 ± 0.8
- N#CCC(=O)CCC(=O)S → N#C/C=C(/O)CCC(=O)S: 63.7 ± 0.7, 3.9 ± 0.7
- C#CCC(=O)CCC(=O)NC(C)=O → C#CCC(=O)CCC(=O)NC(=C)O: 67.8 ± 0.9, 13.0 ± 0.9
- C#CC(=O)CCC=O → C#CC(=O)C/C=C/O: 71.5 ± 0.3, 9.8 ± 0.3
- C=CCC(=O)CCC(=O)[SiH3] → C=CC/C(O)=C/CC(=O)[SiH3]: 71.7 ± 0.7, 8.3 ± 0.7
- COC(=O)CCC(=O)Br → CO/C(O)=C/CC(=O)Br: 76.3 ± 0.6, 26.8 ± 0.6
- NCC(=O)CCC=O → NCC(=O)C/C=C\O: 76.7 ± 0.6, 6.5 ± 0.6